Calculated reactions, lowest barriers found (gas phase, no zero-point energy; closed-shell steps only; from a machine-learned potential)

{
  "reactant": "FC/C=C\\[C@H]1C[C@H]1[C@H]1CO1",
  "reactions_kj_mol": [
    {
      "product": "FCC/C=C/C/C=C1/CO1",
      "barrier": 250,
      "reaction_energy": 3,
      "error": 3
    },
    {
      "product": "O=CC[C@@H]1C[C@@H]1/C=C\\CF",
      "barrier": 253,
      "reaction_energy": -86,
      "error": 9
    }
  ]
}

---

{
  "reactant": "OC[C@H]1C[C@H]1/C=C\\c1ccncc1",
  "reactions_kj_mol": [
    {
      "product": "O/C=C\\C/C=C/Cc1ccncc1",
      "barrier": 218,
      "reaction_energy": -33,
      "error": 4
    }
  ]
}

---

{
  "reactant": "Cc1ccc(/C=C/[C@H]2C[C@@H]2N)cc1",
  "reactions_kj_mol": [
    {
      "product": "Cc1ccc(C/C=C/CC=N)cc1",
      "barrier": 235,
      "reaction_energy": -33,
      "error": 4
    }
  ]
}